Loss of hydrogen cyanide, calculated (electronic energies, gas phase; products apart; closed-shell steps only; machine-learned potential)

barrier, reaction energy in kcal/mol
- C=C(C)C(CO)CC#N → C#N.C=C(C)C(=C)CO: 85.9 ± 2.1, 27.4 ± 0.6
- C=NOC(=S)C=O → C#N.O=CC(=O)S: 26.6 ± 0.5, -34.6 ± 0.5
- C=NC(Cl)(Br)/N=C/F → C#N.FC/N=C(\Cl)Br: 48.6 ± 0.6, 6.0 ± 0.6
- CS/C=C(/Cl)PC=N → C#N.CSCC(=P)Cl: 35.7 ± 0.6, 8.2 ± 0.6
- C=NC1(C)CCC(=C)C1=O → C#N.C=C1CCC(C)=C1O: 45.8 ± 0.8, 8.7 ± 0.7
- C=NO/C(N)=N/N(CC)NC → C#N.CCN(NC)NC(N)=O: 27.8 ± 0.8, -44.3 ± 0.8
- C=NC1=CCCC1=O → C#N.OC1=C=CCC1: 101.4 ± 0.8, 66.9 ± 0.6
- C=NC(Cl)(Br)/N=C/F → C#N.FC/N=C(/Cl)Br: 47.7 ± 0.6, 3.2 ± 0.6
- CC(F)(C=N)CCl → C#N.CC(F)CCl: 105.7 ± 0.6, 9.0 ± 0.5
- C/C=C/C=C(\F)CC=N → C#N.C/C=C/C=C(/C)F: 97.1 ± 0.7, 6.7 ± 0.6